Loss of water: 4 computed examples (gas phase, no zero-point energy; products apart; closed-shell steps only)

(barrier, reaction energy; eV)
- NC1=CC1O → N=C1C=C1.O: 2.13 ± 0.02, 0.71 ± 0.02
- O[C@@H]1CO[C@H](C=S)C1 → O.S=CC1C=CCO1: 3.08 ± 0.02, 0.57 ± 0.02
- CC[C@@]1(O)CO[C@H]1C → CCC1=COC1C.O: 3.39 ± 0.01, 0.77 ± 0.01
- CC/C(C)=C/[C@@H]1[C@@H](O)N1C → CC/C(C)=C/C1=CN1C.O: 3.64 ± 0.03, 1.99 ± 0.03